Isomers, calculated energies in kcal/mol (gas phase, no zero-point energy; best shapes found; ±0.6 kcal/mol)

CS(=O)(=O)C/C=C(/N)[O-] < CS(=O)(=O)C/C([O-])=C/N < C=S(=O)(O)C/C=C(/N)[O-]
0, 25, 52